[4+2] cycloaddition: 18 computed examples (gas phase, no zero-point energy; relative to separate molecules)

(reaction energy, barrier; kcal/mol)
- C=CC(C)=O.C=P(C)(C)C → CC1=CCCP(C)(C)(C)O1: -35.5 ± 0.7, 2.3 ± 0.7
- C=CC(=O)CCCl.C=P → ClCCC1=CCPCO1: -29.6 ± 0.6, 12.7 ± 0.6
- C=CN(C)C.CC(=O)/C=C\CO → CC1=C[C@H](CO)C[C@@H](N(C)C)O1: -27.8 ± 0.8, 13.5 ± 0.9
- C=CC(=O)C[SiH3].C=CC=C → O=C(C[SiH3])C1CC=CCC1: -43.6 ± 0.7, 16.9 ± 0.7
- C=C(C)/C=C/C(C)=O.C=CC(=C)C → C=C(C)[C@H]1CC(C)=C[C@@H](C(C)=O)C1: -36.1 ± 0.5, 21.7 ± 0.5
- C1=CCC=C1.C=CC(=O)Cc1ccncc1 → C=C[C@]1(Cc2ccncc2)O[C@H]2C=C[C@@H]1C2: -6.3 ± 1.1, 22.9 ± 1.1
- C=CC(C)=O.C=CC=C → C=CC1CCC=C(C)O1: -25.1 ± 0.4, 23.7 ± 0.4
- CC(=O)/C=C\C(F)F.Nc1ccccc1 → CC(=O)[C@H]1[C@@H](C(F)F)[C@@H]2C=C[C@@]1(N)C=C2: 1.7 ± 1.1, 24.9 ± 1.1
- C#N.C=CC(=O)CC(F)(F)F → FC(F)(F)CC1=CCN=CO1: -16.5 ± 0.8, 25.0 ± 0.8
- C#N.CC(=O)/C=C/NC(C)=O → CC(=O)NC1C=C(C)OC=N1: -12.1 ± 0.8, 26.6 ± 0.8
- C=C/C=C\C(C)=O.C=COC → C=C[C@H]1C=C(C)O[C@@H](OC)C1: -27.2 ± 0.4, 26.9 ± 0.5
- C1=CCC=C1.C=CC(=O)CS(C)=O → C=CC1(CS(C)=O)OC2C=CC1C2: -5.2 ± 0.9, 28.2 ± 0.9
- C#N.C=CC(=O)C[SiH3] → [SiH3]CC1=CCN=CO1: -13.9 ± 0.6, 28.5 ± 0.6
- C=CC(C)=O.O=COO → CC1=CCOC(OO)O1: -1.3 ± 0.4, 31.4 ± 0.4
- C=CN(C)C.CC(=O)/C=C\Br → CC1=C[C@H](Br)[C@H](N(C)C)CO1: -26.6 ± 0.8, 38.1 ± 0.8
- CC(=O)/C=C\F.c1ccncc1 → CC1=C[C@H](F)[C@H]2C=NC=C[C@H]2O1: -0.1 ± 0.8, 38.5 ± 0.8
- C#[N+][O-].C=CC(=O)CC(F)(F)F → [O-][N+]1=COC(CC(F)(F)F)=CC1: -23.4 ± 0.8, 39.6 ± 0.9
- C=CC(=O)CC.c1ccncc1 → CCC(=O)C1CN2C=CC1C=C2: 15.8 ± 0.9, 41.0 ± 0.9